Reactions found by calculation (gas phase, no zero-point energy; relative to separate molecules; ±4 kJ/mol)

C[P:4](C)(C)=[CH2:3].N[C:2]1=[CH:1]C(=O)NC1=O>>C[P:4]1(C)(C)[CH:1]2C(=O)NC(=O)[C:2]2(N)[CH2:3]1
formed C1-P4, C2-C3
activation energy 38 kJ/mol, reaction energy -49 kJ/mol

C[C:2]1=[CH:1]C(=O)NC1=O.C[N+](=[CH2:3])[O-:4]>>CN1[CH2:3][C@H:1]2C(=O)NC(=O)[C@@:2]2(C)[O:4]1
formed C1-C3, C2-O4
activation energy 37 kJ/mol, reaction energy -136 kJ/mol

CC1=CC(=O)N[C:2]1=[O:1].C[N+](=[CH2:3])[O-:4]>>CC1=CC(=O)N[C:2]12[O:1][CH2:3]N(C)[O:4]2
formed O1-C3, C2-O4
activation energy 70 kJ/mol, reaction energy -31 kJ/mol

CC1=CC(=O)[NH:2][C:1]1=O.C[N+](=[CH2:3])[O-:4]>>C/C1=C/C(=O)[NH:2][CH2:3]N(C)[O:4][C:1]1=O
broken C1-N2; formed C1-O4, N2-C3
activation energy 141 kJ/mol, reaction energy -24 kJ/mol